Easiest reactions found, calculated (electronic energies, gas phase; products in contact; closed-shell steps only; ±0.7 kcal/mol)

product, reaction energy, barrier (kcal/mol)

Start: C#CCCOP(=O)([O-])OC
C#C.C=COP(=O)([O-])OC	+15.1	77.5


Start: COP(=O)([O-])OCCCO
C=CCO.COP(=O)([O-])O	+10.1	51.7
C=CCOP(=O)([O-])OC.O	+15.4	79.7
CO[PH](=O)[O-].O=CCCO	+31.9	80.3
C=O.O=[PH]([O-])OCCCO	+34.0	89.1
C=CO.COP(=O)([O-])OC	+18.0	104.7